Lowest calculated barriers found (electronic energies, gas phase; relative to the pair in contact; products in contact; machine-learned potential)

# C=CCOC(=O)OC.C=C[O-]
  C=CCOC([O-])(OC)OC=C   Ea = 2.9 ± 0.5 kcal/mol; energy change 1.6 ± 0.5 kcal/mol  (addition)
  C=CCOC(=O)[O-].C=COC   Ea = 56.7 ± 0.4 kcal/mol; energy change -18.4 ± 0.5 kcal/mol  (substitution at carbon)

* * *

# CC(=O)[O-].COC(=O)OCC(N)=O
  COC(C)=O.NC(=O)COC(=O)[O-]   Ea = 14.7 ± 0.9 kcal/mol; energy change -16.7 ± 0.9 kcal/mol  (substitution at carbon)

* * *

# CC(=O)[O-].COC(=O)OCN
  C=N.CC(=O)O.COC(=O)[O-]   Ea = 6.3 ± 0.8 kcal/mol; energy change -1.6 ± 0.8 kcal/mol  (loss of acetic acid)
  COC(C)=O.NCOC(=O)[O-]   Ea = 25.7 ± 0.8 kcal/mol; energy change 1.3 ± 0.8 kcal/mol  (substitution at carbon)
  C=C([O-])OC(=O)OCN.CO   Ea = 57.0 ± 0.8 kcal/mol; energy change 23.1 ± 0.8 kcal/mol

* * *

# CC(=O)[O-].COC(=O)OCBr
  COC(=O)OCOC(C)=O.[Br-]   Ea = 10.6 ± 0.9 kcal/mol; energy change -17.5 ± 0.8 kcal/mol  (substitution at carbon)
  C=C([O-])OC(O)(OC)OCBr   Ea = 38.3 ± 0.8 kcal/mol; energy change 29.7 ± 0.8 kcal/mol  (addition)

* * *

# CC#[O+].COC(=O)OCC(N)=O
  C/[O+]=C(/OCC(N)=O)OC(C)=O   Ea = 1.3 ± 0.8 kcal/mol; energy change -11.4 ± 0.8 kcal/mol  (addition)

* * *

# CC#[O+].COC(=O)OCc1cccs1
  C/[O+]=C(/OCc1cccs1)OC(C)=O   Ea = 2.4 ± 1.0 kcal/mol; energy change -6.8 ± 1.0 kcal/mol  (addition)
  C=C1C=CC=[S+]1.COC(=O)OC(C)=O   Ea = 12.4 ± 1.0 kcal/mol; energy change -6.3 ± 1.0 kcal/mol  (substitution at oxygen)
  C=C=O.COC(=O)OCC1C=CC=[S+]1   Ea = 27.5 ± 1.0 kcal/mol; energy change 21.4 ± 1.0 kcal/mol  (hydrogen transfer between molecules)

* * *

# CC#[O+].COC(=O)OCC(C)=O
  COC(=O)O[C@H]1O[C@@H](C)[O+]=C1C   Ea = 42.9 ± 0.5 kcal/mol; energy change 1.9 ± 0.5 kcal/mol
  COC(=O)O/C(C)=[O+]\CC(C)=O   Ea = 53.0 ± 0.5 kcal/mol; energy change -5.1 ± 0.5 kcal/mol
  C=C(O)/[O+]=C(/C)COC(=O)OC   Ea = 86.2 ± 0.5 kcal/mol; energy change 21.9 ± 0.5 kcal/mol  (addition)

* * *

# CC#[O+].COC(=O)OCSC
  C=[S+]C.COC(=O)OC(C)=O   Ea = 8.8 ± 0.8 kcal/mol; energy change -9.1 ± 0.8 kcal/mol  (substitution at oxygen)